Calculated reactions (gas phase, electronic energies; from a machine-learned potential)

OCCCCC=S

| product | barrier (eV) |
|---|---|
| C=CCO.C=CS | 2.05 ± 0.02 |
| C=CCCO.C=S | 2.37 ± 0.02 |
| C1CCOSCC1 | 2.41 ± 0.02 |
| OCCC/C=C/S | 2.58 ± 0.02 |
| C=O.CCCC=S | 4.05 ± 0.02 |

* * *

C#CSC(=C)C(C)C

| product | barrier (eV) |
|---|---|
| CC(C)C1=[S+][C-]=CC1 | 1.89 ± 0.02 |
| C#CC(C)C.C=C=S | 2.27 ± 0.02 |
| C=C(C1=CS1)C(C)C | 2.48 ± 0.09 |
| C=C1S[C]CCC1C | 2.86 ± 0.03 |

* * *

CON1CCC=C1BNN

| product | barrier (eV) |
|---|---|
| C=O.NNBC1=NCCC1 | 1.48 ± 0.03 |
| COC1CCN=C1BNN | 1.94 ± 0.09 |
| CON1CCC/C1=[BH-]\N=[NH2+] | 2.21 ± 0.03 |

* * *

CN1[C@H](N)CO[C@]1(F)Cl

| product | barrier (eV) |
|---|---|
| C/N=C(\F)OCC=N.Cl | 1.13 ± 0.03 |
| CNC(F)(Cl)OCC=N | 2.69 ± 0.03 |

* * *

C=C(Cl)C(C)(CO)C(C)C

| product | barrier (eV) |
|---|---|
| C/C(Cl)=C(\C)C(C)C.C=O | 1.86 ± 0.03 |
| C/C(Cl)=C(/C)CO.C=CC | 2.66 ± 0.03 |
| C/C(Cl)=C(\C)CO.C=CC | 3.21 ± 0.09 |
| CC(C)[C@]1(C)COC[C@@H]1Cl | 3.49 ± 0.03 |
| C=C(Cl)C(C)C(C)C.C=O | 4.06 ± 0.03 |

* * *

FC1=C(Br)CCN1S

| product | barrier (eV) |
|---|---|
| FC1=NCCC1(S)Br | 1.66 ± 0.09 |
| FC1=NCC=C1Br.S | 1.67 ± 0.09 |
| FC1=[N+]([S-])CCC1Br | 2.08 ± 0.02 |
| FC1=[N+](S)[CH-]CC1Br | 2.89 ± 0.03 |
| FC1(Br)C=CCN1S | 3.74 ± 0.09 |